Calculated reaction energies (electronic energies, gas phase; products apart; ±0.03 eV)

reaction, reaction energy (eV)
OC1CCCC(=S)O1 >> O=CCCCC(=O)S  -0.03
OC1CCCC(=S)O1 >> O=CCCCC(O)=S  +0.07
OC1CCCC(=S)O1 >> O=C(S)CC/C=C\O  +0.34
OC1CCCC(=S)O1 >> S[C@]12CCC[C@H](O1)O2  +0.84
OC1CCCC(=S)O1 >> O=C(O)CCCC=S  -0.22
CC#CP(C)N(OC)C(C)=O >> CO/N=C(\C)OC(C)=C=PC  +1.06
CC#CP(C)N(OC)C(C)=O >> C=O.CC#CP(C)/N=C(\C)O  -0.68
CC#CP(C)N(OC)C(C)=O >> C=O.CC#CP(C)/N=C(/C)O  -0.70
CC#CP(C)N(OC)C(C)=O >> CC#CP(C)(=NC(C)=O)OC  -2.45
CC#CP(C)N(OC)C(C)=O >> CC(=O)N1OCC(C)C#P1C  +1.46